Lowest calculated barriers found (gas phase, no zero-point energy; products apart; from a machine-learned potential)

{
  "reactant": "CCSC(C)(N)N",
  "reactions_ev": [
    {
      "product": "CC(=N)N.CCS",
      "barrier": 1.28,
      "reaction_energy": 0.27,
      "error": 0.02
    },
    {
      "product": "C=C(N)SCC.N",
      "barrier": 3.1,
      "reaction_energy": 0.58,
      "error": 0.02,
      "type": "loss of ammonia"
    },
    {
      "product": "C=C.CC(N)(N)S",
      "barrier": 3.18,
      "reaction_energy": 0.98,
      "error": 0.02,
      "type": "loss of ethylene"
    }
  ]
}

---

{
  "reactant": "O=CC[C@@]1(F)[C@H]2CN21",
  "reactions_ev": [
    {
      "product": "C=N/C=C(/F)CC=O",
      "barrier": 1.57,
      "reaction_energy": -1.08,
      "error": 0.02
    },
    {
      "product": "C=C/N=C(\\F)CC=O",
      "barrier": 1.72,
      "reaction_energy": -1.49,
      "error": 0.03
    },
    {
      "product": "F.O=C/C=C1\\C2CN12",
      "barrier": 2.64,
      "reaction_energy": 0.74,
      "error": 0.02,
      "type": "loss of hydrogen fluoride"
    },
    {
      "product": "O=C/C=C(\\F)N1CC1",
      "barrier": 2.86,
      "reaction_energy": -0.68,
      "error": 0.02
    },
    {
      "product": "O/C=C/[C@@]1(F)[C@H]2CN21",
      "barrier": 2.9,
      "reaction_energy": 0.24,
      "error": 0.03,
      "type": "[1,3] hydrogen shift"
    },
    {
      "product": "N=C/C=C(/F)CC=O",
      "barrier": 3.59,
      "reaction_energy": -1.37,
      "error": 0.02
    }
  ]
}

---

{
  "reactant": "C=CC1=C(O)CC=C1",
  "reactions_ev": [
    {
      "product": "C/C=C1/C=CCC1=O",
      "barrier": 1.02,
      "reaction_energy": -0.52,
      "error": 0.01,
      "type": "[1,5] hydrogen shift"
    },
    {
      "product": "C=CC1=CCC=C1O",
      "barrier": 1.5,
      "reaction_energy": 0.0,
      "error": 0.01,
      "type": "[1,5] hydrogen shift"
    },
    {
      "product": "C=CC1C=CCC1=O",
      "barrier": 2.8,
      "reaction_energy": -0.16,
      "error": 0.01
    },
    {
      "product": "C=CC1=CCCC1=O",
      "barrier": 3.68,
      "reaction_energy": -0.58,
      "error": 0.01,
      "type": "[1,5] hydrogen shift"
    }
  ]
}

---

{
  "reactant": "CCC(CC)C(N)=O",
  "reactions_ev": [
    {
      "product": "CCC(CC)C(=N)O",
      "barrier": 1.95,
      "reaction_energy": 0.49,
      "error": 0.02,
      "type": "[1,3] hydrogen shift"
    },
    {
      "product": "C=C.CC/C=C(/N)O",
      "barrier": 3.09,
      "reaction_energy": 2.23,
      "error": 0.02,
      "type": "loss of ethylene"
    },
    {
      "product": "CCC(=C=O)CC.N",
      "barrier": 3.5,
      "reaction_energy": 1.7,
      "error": 0.02,
      "type": "loss of ammonia"
    },
    {
      "product": "CCCCC.N=C=O",
      "barrier": 3.75,
      "reaction_energy": 0.76,
      "error": 0.02,
      "type": "loss of isocyanic acid"
    },
    {
      "product": "C=C.CCCC(N)=O",
      "barrier": 4.65,
      "reaction_energy": 1.17,
      "error": 0.03,
      "type": "loss of ethylene"
    }
  ]
}